Computed reactions and their energies (gas phase, no zero-point energy; products apart; ±1 kcal/mol)

O=C(Cc1ccccc1)[C:1](=O)[N+:2](=O)[O-:3] → O=C(Cc1ccccc1)[C:1](=O)[O:3][N:2]=O ([1,2] shift of a group): broken C1–N2; formed C1–O3; energy change -13.9 kcal/mol

O=[C:1](Cc1ccccc1)[C:2](=O)[N+:3](=O)[O-] → O=[C:1](Cc1ccccc1)[N+:3](=O)[O-].[O+]#[C-:2] (loss of carbon monoxide): broken C1–C2, C2–N3; formed C1–N3; energy change -4.9 kcal/mol

O=[C:1]([C:2](=O)[N+:4](=O)[O-:5])[CH2:3]c1ccccc1 → O=[C:1]=[CH:3]c1ccccc1.O=[N:4][OH:5].[O+]#[C-:2] (fragmentation): broken C1–C2, C2–N4, C3–H6; formed O5–H6; energy change 11.0 kcal/mol